Calculated relative energies of isomers, kcal/mol (electronic energies, gas phase; best shapes found)

N#CC1=CNSN1CO < N#CC(/C=[NH+]/[S-])=N\CO < N=C1OCN2SNC=C12 < N#CC12CNSN1CO2
0, 2 ± 1, 5 ± 1, 7 ± 1

CC1=N[C@@H](F)N[C@H]1C < C/C=N\C(F)/N=C/C < C=CNC(F)/N=C\C
0, 21 ± 1, 24 ± 1

CCC(=C=O)C=N < CCC(=C=N)C=O < CCc1cnoc1 < C1=NOCC12CC2 < C1=C2CCC2ON1
0, 3 ± 1, 7 ± 1, 37 ± 1, 61 ± 1

C=C(C)C(S)CNC=O < C=C1C[C@@H](O)NC[C@H]1S < C=C(CC=O)C(S)CN < C=CCC(O)NCC=S < C=C1[CH-][C@@H](O)[NH2+]C[C@H]1S
0, 5 ± 1, 16 ± 1, 30 ± 1, 57 ± 1

C=C1OC(C)C/C1=C\C < C=C[C@@H]1C[C@@H](C)OC1=C < C=CCC(C=C)C(C)=O < C=CCC(C=C)C(=C)O < C=C1[C@@H]2C[C@@H](C)O[C@]12C < C#COC(C)C/C=C/C
0, 4 ± 1, 7 ± 1, 19 ± 1, 24 ± 1, 46 ± 1

C=C(C)[C@@H]1SC=C(SC)[C@@H]1F < C=C(C)C(S)C(F)=C=CSC < CSC(C#CF)C/C(C)=C\S
0, 33 ± 1, 51 ± 1

CC(=O)[S-] < C=C(O)[S-] < C=C([O-])S < [CH-]=C(O)S
0, 17 ± 1, 25 ± 1, 72 ± 1

C=CNC/N=C(/C)F < C[C@@]1(F)NCN2C[C@@H]21 < C=N[C@@](C)(F)[C@H]1CN1
0, 6 ± 1, 16 ± 1

CN(N=C=CF)C(=O)Cl < C/N=C(\Cl)OC(F)=C=N < C/N=C(/Cl)OC(F)=C=N < C/N=[NH+]\[C-]=C(\F)C(=O)Cl < CN(NC#CF)C(=O)Cl < CN1N=C=C(F)C1(O)Cl < C[N+]1(C(=O)Cl)N[C-]=C1F
0, 4 ± 1, 8 ± 1, 25 ± 1, 27 ± 1, 51 ± 2, 75 ± 1

O=C1NCNN1O ≈ NCNC(=O)N=O < NC/N=C(\O)N=O ≈ N=C(N=O)OCN < O=NC1(O)NCN1 < NC/N=C(\[O-])[NH+]=O < [NH3+]C/N=C(\[O-])N=O
0, 0, 14 ± 2, 14 ± 2, 25 ± 2, 31 ± 2, 37 ± 2